Calculated relative energies of isomers, kJ/mol (electronic energies, gas phase; best shapes found; ±3 kJ/mol)

BrP1CCNCCN1  0
N=CCNCCPBr  107
N/C=C/NCCPBr  120
NC1CN1CCPBr  152
Br[PH]12CCNCC1N2  170

C=C(CC(S)C=O)C1CCC1  0
C=C(CS/C=C\O)C1CCC1  23
C=C(CO/C=C\S)C1CCC1  66

C=CCC(C=O)S(C)(=O)=O  0
C=CCO/C=C/S(C)(=O)=O  62
C=CC1OC1C=S(C)(=O)O  250
C=CCO/C=C/S(=C)(=O)O  262
C=CCOC=C=S(C)(=O)O  287

C/C(=C\C=O)CF  0
FCC1C=COC1  8
F[C@H]1OC[C@H]2C[C@H]21  12
FC[C-]1C=C[OH+]C1  318

C=C(CC(C#N)C=O)SC  0
CSC1=COC=CC(=N)C1  43
C=C(CO/C=C\C#N)SC  65
C=C(CN=C=CC=O)SC  108
C=C(COC=C=C=N)SC  214

N=CP1=CC(=[NH2+])COC=1[O-]  0
NC1=COC(=O)P2[C@@H](N)[C@@H]12  24
N=C/P(=C\[O-])=C\C(=[NH2+])C=O  55